Lowest calculated barriers found (electronic energies, gas phase; products apart; closed-shell steps only)

From O=NN(F)C(=C=CCl)N1CC1
* F/N=N/OC(Cl)C#CN1CC1, Ea = 35.2 ± 0.8 kcal/mol, ΔE -5.2 ± 0.8 kcal/mol
* O=NN(F)C1=NCC/C1=C\Cl, Ea = 42.4 ± 0.8 kcal/mol, ΔE -57.4 ± 0.8 kcal/mol
* O=N/N=C(\C(F)=C/Cl)N1CC1, Ea = 46.8 ± 2.2 kcal/mol, ΔE -61.2 ± 0.8 kcal/mol
* O=NN(F)[C-](/C=C/Cl)[N+]1=CC1, Ea = 53.2 ± 0.8 kcal/mol, ΔE 18.1 ± 0.8 kcal/mol


From O=C(Br)C1(CCl)CC1
* C=C(CCCl)C(=O)Br, Ea = 61.6 ± 0.6 kcal/mol, ΔE -5.6 ± 0.6 kcal/mol
* O=C(Br)C1(Cl)CCC1, Ea = 68.2 ± 0.6 kcal/mol, ΔE 0.9 ± 0.6 kcal/mol
* ClC[C@]12CC[C@@]1(Br)O2, Ea = 69.3 ± 0.6 kcal/mol, ΔE 31.3 ± 0.6 kcal/mol
* C=C.O=C=C(Br)CCl, Ea = 76.1 ± 0.6 kcal/mol, ΔE 39.9 ± 0.6 kcal/mol
* O[C@]1(Br)[C@@H]2C[C@@]21CCl, Ea = 83.3 ± 0.6 kcal/mol, ΔE 36.6 ± 0.6 kcal/mol
* ClCC1(Br)CC1.[C-]#[O+], Ea = 84.0 ± 0.6 kcal/mol, ΔE 14.1 ± 0.6 kcal/mol